Calculated reactions, lowest barriers found (gas phase, electronic energies; products apart; closed-shell steps only; ±0.6 kcal/mol)

# C=NOC1CCCN1

| product | barrier (kcal/mol) | reaction energy (kcal/mol) |
|---|---|---|
| C1=NCCC1.CN=O | 46.3 | 27.3 |
| C1=CNCC1.CN=O | 54.4 | 33.8 |